Isomers by computed energy, kJ/mol (electronic energies, gas phase; best shapes found; machine-learned potential, ±3 kJ/mol)

| isomer | energy |
|---|---|
| CCC1(CC)COC(C)C1 | 0 |
| CCC1(CC)CCCOC1 | 8 |
| C=CCC(CC)(CC)CO | 58 |

| isomer | energy |
|---|---|
| CC(=O)[C@@H](C)[C@@H](C)CO | 0 |
| CCC(C)(CO)C(C)=O | 0 |
| C[C@@H]1[C@@](C)(O)[C@]1(C)CO | 90 |

| isomer | energy |
|---|---|
| C=C=C1CC(=S)[SiH2]/C1=C\N | 0 |
| C=C=C1CC(=S)[SiH2]C1C=N | 12 |
| S=C1CC#CCN/C=C/[SiH2]1 | 61 |
| C=C=C1C=C([S-])[SiH2]C1C=[NH2+] | 81 |

| isomer | energy |
|---|---|
| CC1COC(Cl)=C(O)C1=O | 0 |
| C[C@@H]1CO[C@H](Cl)C(=O)C1=O | 21 |
| CC(C=O)C(=O)/C(O)=C/Cl | 28 |
| C=C(C)C(=O)C(=O)C(O)Cl | 30 |
| CC(C=O)C(=O)/C(O)=C\Cl | 41 |
| C=CCOC(Cl)C(O)=C=O | 184 |

| isomer | energy |
|---|---|
| NCCC(=O)NN | 0 |
| NCC/C(O)=N\N | 59 |
| NC/C=C(\O)NN | 92 |
| NNC1(O)CCN1 | 117 |
| NCCC1(O)NN1 | 128 |

| isomer | energy |
|---|---|
| C/N=C1/[C@@H](C)CN[C@@H]1C | 0 |
| CNC1=C(C)CNC1C | 13 |
| C=NC(C)/C(CC)=N\C | 64 |